Isomers by computed energy, kcal/mol (gas phase, no zero-point energy; best shapes found; machine-learned potential, ±0.4 kcal/mol)

BO/C=C/C  0.0
[BH3-][O+]=C=CC  52.0
BO[C]CC  57.9
[BH3-][OH+]C#CC  79.2

CCC1=C(C)CPC1N  0.0
CCC(=C\N)/C(C)=C\P  17.6
C/C(=C/P)C1(CN)CC1  30.4